Easiest reactions found, calculated (electronic energies, gas phase; reactants and products apart; closed-shell steps only; machine-learned potential)

product, barrier, reaction energy (kJ/mol)

From C1=CCC=C1.CC(=C=O)c1ccco1
CC1=C2OC=C[C@H]2[C@H]2C=CC[C@H]2C1=O	85 ± 2	-144 ± 2
C[C@]1(c2ccco2)C(=O)[C@@H]2C=C[C@H]1C2	97 ± 3	-135 ± 2
CC1=C2OC=C[C@H]2[C@H]2CC=C[C@H]2C1=O	99 ± 3	-147 ± 2
C=C(C(=O)C1C=CCC1)c1ccco1	149 ± 2	-99 ± 2

---

From C#CC(C)=C=O.C=CC(=C)OC
C#CC1(C)CC=C(OC)CC1=O	80 ± 2	-198 ± 2
C=C(OC)C1CC=C=C(C)C1=O	102 ± 2	-102 ± 2
C=C=C(C)C(=O)COC(=C)C=C	312 ± 2	-132 ± 2

---

From COC(=O)C(=O)C=O
COC1OC(=O)C1=O	232 ± 1	37 ± 1
COC(=O)[C]O.[C-]#[O+]	243 ± 1	194 ± 1
[C-]#[O+].[CH]OC(=O)OC	310 ± 1	240 ± 1

---

From CC(=O)CCC(=C=O)C=O
C=C(C)OC(=O)C(=C)C=O	202 ± 2	44 ± 2
CC1=CCC(=C=O)C(O)O1	205 ± 2	53 ± 2
CC12CCC(=CO1)C(=O)O2	209 ± 2	186 ± 2
CC1CCC(=C=O)C(=O)O1	278 ± 2	-46 ± 2
C=C(O)CCC(=C=O)C=O	306 ± 2	55 ± 2
C/C(O)=C\CC(=C=O)C=O	309 ± 2	59 ± 2
CC1(O)CC=C(C=O)C1=O	321 ± 9	-17 ± 2

---

From O=C(OC(F)(F)F)C(=O)C(F)F
O=C(OC(F)(F)F)C(F)F.[C-]#[O+]	184 ± 4	-13 ± 4
O=C(F)C(=O)C(F)F.O=C(F)F	210 ± 4	34 ± 4
O=C1OC1(OC(F)(F)F)C(F)F	324 ± 4	92 ± 4
O=C(OC(F)(F)F)C(O)=C(F)F	347 ± 4	18 ± 4

---

From COCC=C=O.CS
COC/C=C(\O)SC	127 ± 2	-78 ± 2
COC/C=C(/O)SC	128 ± 2	-63 ± 2
COCCC(=O)SC	140 ± 2	-151 ± 2

---

From C=C(OC)C(=O)O
COC1(C)OC1=O	196 ± 1	78 ± 1
C=COC.O=C=O	303 ± 1	-24 ± 1
C#CC(=O)O.CO	335 ± 1	159 ± 1
C=C(O)C(=O)OC	365 ± 1	-20 ± 1
C=C=C(O)O.C=O	373 ± 2	238 ± 1

---

From C=NC1C=CS1.CC#CN1CO1
C=N[C@H]1S[C@@H]2OCN=C=C(C)[C@H]12	52 ± 9	-348 ± 4
C=N[C@H]1S[C@@H]2C(C)=C=NCO[C@H]12	82 ± 9	-343 ± 4
C=C=C([C@H]1C[C@H](N=C)S1)N1CO1	119 ± 4	-145 ± 4
C=NC1=CC(/C(=C/C)N2CO2)S1	145 ± 4	-209 ± 4